Isomers by computed energy, kcal/mol (electronic energies, gas phase; best shapes found; machine-learned potential, ±0.7 kcal/mol)

C[C@H]1CP(N)[C@H](Br)[C@@H]1CF  0.0
C=C[C@@H](CF)[C@H](C)P(N)Br  0.8
CP1NCC[C@@H](CF)[C@H]1Br  3.6
C[C@H]1NP(C)[C@H](Br)[C@@H]1CF  4.2
C=C[C@@H](CF)[C@@H](Br)P(C)N  17.9

BC1CC(=O)N(N=C=S)C1  0.0
O=C1CC2[BH2-]N(C#[S+])N1C2  6.3
BC1CN=C(OSC#N)C1  11.6
OC1=[N+](N=C=S)C[C@@H]2[BH2-][C@H]12  19.1
BC(/C=N/N=C=S)CC=O  23.8
[BH2-]=C1CC(=O)[NH+](N=C=S)C1  49.6

CC1SC(C)(C)NC1(C)C  0.0
CC(C)C1(C)NC(C)(C)S1  14.4
C/C(=[NH+]/C(C)(C)[S-])C(C)C  34.9
CC(C)=[NH+]C(C)([S-])C(C)C  34.9

O=C1C=C=NCO1  0.0
O=C1CC2=NC2O1  1.1
N=C1[C]OC(=O)C1  3.2
OC1=CC2=NC2O1  24.1

CN[C@@H]1N[C@H]1C[SiH2]O  0.0
CNC(/C=C\O)N[SiH3]  16.3
CNC(N)/C([SiH3])=C/O  26.4
CN[C@@H]1N[C@H]1[C@H](O)[SiH3]  47.0

CC1=C(ON)C(C)CN=C1  0.0
C=N/C=C(C)\C(=C\C)ON  22.9
C/C=C1\O[NH2+]C[N-]C=C1C  50.5